Computed reactions and their energies (electronic energies, gas phase; products apart; closed-shell steps only; from a machine-learned potential, ±0.6 kcal/mol)

reactant: CC/C(=C\CO)NC
product: C=C/C(=C/C)NC.O
reaction energy: 11.6 kcal/mol

reactant: CC/C(=C\CO)NC
product: CC/C(CCO)=N\C
reaction energy: -5.4 kcal/mol

reactant: CC/C(=C\CO)NC
product: C=C(CC)NC.C=O
reaction energy: 18.6 kcal/mol

reactant: CC/C(=C\CO)NC
product: C=C=C(CC)NC.O
reaction energy: 25.1 kcal/mol

reactant: CC/C(=C\CO)NC
product: CC[C@@H](NC)[C@H]1CO1
reaction energy: 17.2 kcal/mol

reactant: CCC(P)=C=CS
product: CCC(=P)/C=C/S
reaction energy: -17.4 kcal/mol

reactant: CCC(P)=C=CS
product: CC/C(P)=C/C=S
reaction energy: -16.3 kcal/mol

reactant: CCC(P)=C=CS
product: C#CC(=P)CC.S
reaction energy: 18.1 kcal/mol

reactant: CCC(P)=C=CS
product: CCC(P)C1=CS1
reaction energy: 16.1 kcal/mol

reactant: CCC(P)=C=CS
product: CCC#CC=S.P
reaction energy: 22.6 kcal/mol

reactant: CCC(P)=C=CS
product: C#C/C(P)=C\C.S
reaction energy: 18.0 kcal/mol

reactant: CCC(P)=C=CS
product: CCC1=[PH]=C1CS
reaction energy: -1.9 kcal/mol

reactant: CCC(P)=C=CS
product: CC.PC#CC=S
reaction energy: 20.8 kcal/mol

reactant: C=C1NCC(C)(C)CO1
product: CC1=NCC(C)(C)CO1
reaction energy: -15.5 kcal/mol

reactant: C=C1NCC(C)(C)CO1
product: C=C=NCC(C)(C)CO
reaction energy: 16.7 kcal/mol

reactant: C=C1NCC(C)(C)CO1
product: [CH-]=C1[NH2+]CC(C)(C)CO1
reaction energy: 74.1 kcal/mol

reactant: C=C1NCC(C)(C)CO1
product: CC1(C)COC2(CN2)C1
reaction energy: 13.4 kcal/mol

reactant: C=C1NCC(C)(C)CO1
product: C=CNCC(C)(C)C=O
reaction energy: 5.9 kcal/mol

reactant: C=C1NCC(C)(C)CO1
product: C=NC(=C)OCC(C)C
reaction energy: 15.7 kcal/mol